Calculated reactions and barriers (gas phase, electronic energies; reactants and products apart; ±3 kJ/mol)

reactant: CC[OH:3].O=[C:1](CC1CC1)[F:2]
product: CC[O:3][C:1](=O)CC1CC1.[FH:2]
bonds: broken C1-F2, O3-H4; formed C1-O3, F2-H4
barrier: 109 kJ/mol
reaction energy: -39 kJ/mol

reactant: CC[OH:3].F[C:1](CC1CC1)=[O:2]
product: CC[O:3][C:1](F)(CC1CC1)[OH:2]
bonds: broken O3-H4; formed C1-O3, O2-H4
barrier: 144 kJ/mol
reaction energy: -38 kJ/mol